Lowest calculated barriers found (gas phase, electronic energies; relative to the pair in contact; products in contact; machine-learned potential)

{
 "reactant": "C=CC(=O)CO.[BH4-]",
 "reactions_kcal_mol": [
  {
   "product": "B.C/C=C(/[O-])CO",
   "barrier": 10.4,
   "reaction_energy": 5.6,
   "error": 0.5,
   "type": "hydrogen transfer between molecules"
  },
  {
   "product": "[BH3-]OC(C=C)CO",
   "barrier": 29.9,
   "reaction_energy": -24.2,
   "error": 0.5,
   "type": "addition"
  },
  {
   "product": "C=O.[BH3-]C(O)C=C",
   "barrier": 41.9,
   "reaction_energy": 5.4,
   "error": 0.5
  },
  {
   "product": "O=C(CO)C1[BH2-]C1.[H][H]",
   "barrier": 65.1,
   "reaction_energy": -9.4,
   "error": 2.1
  }
 ]
}